Isomers by computed energy, kJ/mol (gas phase, electronic energies; best shapes found)

isomer,energy
C1C[C@@H]2CC[C@H]1O2,0
OC1CC=CCC1,9 ± 1
C/C=C\CCC=O,59 ± 1
C=CCCCC=O,62 ± 1
CC/C=C\CC=O,63 ± 1
C1C[C@H]2C[C@@H](C1)O2,70 ± 1

isomer,energy
CC1=CSCC(C)S1,0
C/C=C\SCC(C)=S,78 ± 2
C=C(C)S/C(C)=C\S,80 ± 2
C/C=C/S/C=C(/C)S,83 ± 2
C=C(C)SC(C)C=S,88 ± 2
C=CCSCC(C)=S,105 ± 2
C[C@H]1CS[C][C@@H](C)S1,192 ± 2

isomer,energy
NNC(=O)C1=CSCO1,0
N=C(ON)C1=CSCO1,119 ± 3
NOC1=C(C=S)OCN1,187 ± 3
NOC1=NC12CSCO2,246 ± 3
[NH-]/C(ON)=C1\C[S+]=CO1,293 ± 3

isomer,energy
CC1=CCC(C)C1=S,0
C=C/C(C)=C(\S)C=C,114 ± 2
C=CC(=C)/C(S)=C/C,119 ± 2